Computed reactions, easiest found (gas phase, no zero-point energy; products apart; closed-shell steps only; machine-learned potential)

CC(CBr)=C1CC1
→ C=C(C)C1(Br)CC1: barrier 45 ± 2 kcal/mol; reaction energy -8 ± 1 kcal/mol  ([1,3] shift of a group)
→ Br.C=C(C)C1=CC1: barrier 48 ± 1 kcal/mol; reaction energy +32 ± 1 kcal/mol  (loss of hydrogen bromide)
→ C=C(C)C(=C)CBr: barrier 50 ± 1 kcal/mol; reaction energy -18 ± 1 kcal/mol
→ CC1(CBr)[C@H]2C[C@@H]21: barrier 78 ± 1 kcal/mol; reaction energy +9 ± 1 kcal/mol
→ C/C(=C/Br)C1=CC1.[H][H]: barrier 86 ± 1 kcal/mol; reaction energy +50 ± 1 kcal/mol  (loss of hydrogen)
→ CC=C=C(C)CBr: barrier 103 ± 1 kcal/mol; reaction energy -5 ± 1 kcal/mol
CC/C(=C/F)C1=NC(S)[SiH2]1
→ CC/C(=C/F)C(=[SiH2])/N=C/S: barrier 31 ± 1 kcal/mol; reaction energy +21 ± 1 kcal/mol  (ring opening)
→ CC/C(=C/F)C1=[NH+]C([S-])[SiH2]1: barrier 34 ± 1 kcal/mol; reaction energy +21 ± 1 kcal/mol  ([1,3] hydrogen shift)
→ CC/C(=C/F)C(=N)[SiH2]C=S: barrier 47 ± 2 kcal/mol; reaction energy 0 ± 1 kcal/mol
→ CC/C(=C1/N=C[SiH2]1)C(F)S: barrier 66 ± 1 kcal/mol; reaction energy +4 ± 1 kcal/mol  ([1,5] shift of a group)
→ CC/C(CF)=C1\N2[C@H](S)[Si@H]12: barrier 73 ± 1 kcal/mol; reaction energy +23 ± 1 kcal/mol
→ CC/C(CF)=C1\N=C(S)[SiH2]1: barrier 92 ± 1 kcal/mol; reaction energy -4 ± 1 kcal/mol  ([1,5] hydrogen shift)
C=C(C)[C@]12CC[C@H]1CNP2
→ C=C(C)C1=PNCCCC1: barrier 83 ± 1 kcal/mol; reaction energy -6 ± 1 kcal/mol
→ C=NPC1(C(=C)C)CCC1: barrier 104 ± 1 kcal/mol; reaction energy +21 ± 1 kcal/mol
OCC1=C(O)CCC1O
→ C=C1C(=O)CCC1O.O: barrier 31 ± 1 kcal/mol; reaction energy +4 ± 1 kcal/mol  (loss of water)
→ O.OCC1=CCC=C1O: barrier 63 ± 1 kcal/mol; reaction energy +11 ± 1 kcal/mol  (loss of water)
→ O=C1CC[C@H](O)[C@@H]1CO: barrier 66 ± 1 kcal/mol; reaction energy -11 ± 1 kcal/mol  ([1,3] hydrogen shift)
→ O.OCC1=C(O)CC=C1: barrier 68 ± 1 kcal/mol; reaction energy +15 ± 1 kcal/mol  (loss of water)
→ O.O=C1CCC=C1CO: barrier 73 ± 1 kcal/mol; reaction energy -1 ± 1 kcal/mol  (loss of water)
→ CCC(O)C(=C=O)CO: barrier 87 ± 1 kcal/mol; reaction energy +16 ± 1 kcal/mol